Calculated reaction energies (gas phase, no zero-point energy; products apart; machine-learned potential, ±0.6 kcal/mol)

reactant: CC(C)CN(C)[N+](=O)[O-]
product: C/N=C/C(C)C.O=NO
reaction energy: 1.7 kcal/mol

reactant: CC(C)CN(C)[N+](=O)[O-]
product: C=NCC(C)C.O=NO
reaction energy: 5.0 kcal/mol

reactant: CC(C)CN(C)[N+](=O)[O-]
product: C/N=[N+](/[O-])O.C=C(C)C
reaction energy: 28.6 kcal/mol


reactant: CN(Cc1ccncc1)[N+](=O)[O-]
product: C/N=C/c1ccncc1.O=NO
reaction energy: -1.5 kcal/mol

reactant: CN(Cc1ccncc1)[N+](=O)[O-]
product: C=NCc1ccncc1.O=NO
reaction energy: 4.9 kcal/mol

reactant: CN(Cc1ccncc1)[N+](=O)[O-]
product: C=C1C=CN=CC1O/[N+]([O-])=N/C
reaction energy: 42.7 kcal/mol

reactant: CN(Cc1ccncc1)[N+](=O)[O-]
product: CO/[N+]([O-])=N/Cc1ccncc1
reaction energy: 13.2 kcal/mol


reactant: CN(COc1ccccc1)[N+](=O)[O-]
product: C=NCOc1ccccc1.O=NO
reaction energy: 3.2 kcal/mol

reactant: CN(COc1ccccc1)[N+](=O)[O-]
product: C/N=C\Oc1ccccc1.O=NO
reaction energy: 0.0 kcal/mol

reactant: CN(COc1ccccc1)[N+](=O)[O-]
product: CO/[N+]([O-])=N/COc1ccccc1
reaction energy: 15.3 kcal/mol


reactant: CCCN(C)[N+](=O)[O-]
product: CC/C=N/C.O=NO
reaction energy: 2.0 kcal/mol

reactant: CCCN(C)[N+](=O)[O-]
product: C=NCCC.O=NO
reaction energy: 5.4 kcal/mol

reactant: CCCN(C)[N+](=O)[O-]
product: CC/C=N\C.O=NO
reaction energy: 5.9 kcal/mol

reactant: CCCN(C)[N+](=O)[O-]
product: CC1CN(C)N(O)O1
reaction energy: 9.6 kcal/mol

reactant: CCCN(C)[N+](=O)[O-]
product: CCCO/[N+]([O-])=N/C
reaction energy: 12.0 kcal/mol

reactant: CCCN(C)[N+](=O)[O-]
product: CCC/N=[N+](\[O-])OC
reaction energy: 13.0 kcal/mol


reactant: CN(Cc1ccc(C(F)(F)F)cc1)[N+](=O)[O-]
product: C/N=C/c1ccc(C(F)(F)F)cc1.O=NO
reaction energy: -1.8 kcal/mol

reactant: CN(Cc1ccc(C(F)(F)F)cc1)[N+](=O)[O-]
product: C=NCc1ccc(C(F)(F)F)cc1.O=NO
reaction energy: 5.2 kcal/mol

reactant: CN(Cc1ccc(C(F)(F)F)cc1)[N+](=O)[O-]
product: C=C1C=CC(C(F)(F)F)=CC1O/[N+]([O-])=N/C
reaction energy: 41.7 kcal/mol

reactant: CN(Cc1ccc(C(F)(F)F)cc1)[N+](=O)[O-]
product: CO/[N+]([O-])=N/Cc1ccc(C(F)(F)F)cc1
reaction energy: 13.1 kcal/mol


reactant: C#CCCN(C)[N+](=O)[O-]
product: C#CCCN=C.O=NO
reaction energy: 5.0 kcal/mol

reactant: C#CCCN(C)[N+](=O)[O-]
product: C#CCCO/[N+]([O-])=N/C
reaction energy: 12.7 kcal/mol

reactant: C#CCCN(C)[N+](=O)[O-]
product: C#CCC/N=[N+](\[O-])OC
reaction energy: 13.6 kcal/mol